Calculated reactions, lowest barriers found (electronic energies, gas phase; relative to separate molecules; products apart, ions in contact; closed-shell steps only)

reaction, barrier, reaction energy (eV)
C=C1SSC=C1OC>>CO/C(C=S)=C1\CS1  1.72 ± 0.02  1.14 ± 0.03
C=C1SSC=C1OC>>C=[O+][C-]1CSSC1=C  2.67 ± 0.02  2.03 ± 0.02
CC[C@H]1CCC=C[C@@H]1C>>C.CCC1C=CC=CC1  3.51 ± 0.02  0.79 ± 0.02
CC[C@H]1CCC=C[C@@H]1C>>C/C=C/CC/C=C/CC  3.96 ± 0.09  0.88 ± 0.02
CC[C@H]1CCC=C[C@@H]1C>>C=C/C=C\C(C)CCC  4.22 ± 0.09  0.78 ± 0.02
FC1=CN=CC1.O=C(F)C#CO>>FC1=C[NH+]=CC1.O=C(F)C#C[O-]  -0.54 ± 0.04  -0.61 ± 0.04
FC1=CN=CC1.O=C(F)C#CO>>OC1=C=C(F)O[C@]2(F)CC=N[C@H]12  1.02 ± 0.04  -0.66 ± 0.04
CC(C)(N)OP.FC12CN1S2>>CC(C)(N)O[PH2]=S.FC1=NC1  0.03 ± 0.03  -1.50 ± 0.03